Computed activation energies (electronic energies, gas phase; relative to separate molecules; closed-shell steps only)

From CN(C)/C=C/CCl.O=COO

| product | barrier (kcal/mol) |
|---|---|
| CN(C)[C@H]1O[C@@H]1CCl.O=CO | 6.5 ± 0.8 |
| CN(C)[C@H](/C=C/Cl)[C@@H](O)OO | 46.8 ± 0.8 |

---

From CN(C)C.CSC=C=O

| product | barrier (kcal/mol) |
|---|---|
| CSC(C)C(=O)N(C)C | 57.1 ± 2.1 |

---

From CN(C)/C=C/[SiH3].c1ccncc1

| product | barrier (kcal/mol) |
|---|---|
| CN(C)[C@H]1[C@H]2C=C[C@H](N=C2)[C@@H]1[SiH3] | 32.0 ± 0.9 |
| CN(C)[C@H]1[C@H]([SiH3])C2C=CN1C=C2 | 39.1 ± 1.0 |
| CN(C)[C@H](C=[SiH2])[C@@H]1C=NC=CC1 | 63.6 ± 0.9 |
| CN(C)[C@H](C=[SiH2])[C@@H]1C=CC=NC1 | 64.9 ± 0.8 |

---

From C=P(C)(C)C.CC(=O)C=C=O

| product | barrier (kcal/mol) |
|---|---|
| CC1=CC(=O)CP(C)(C)(C)O1 | -3.6 ± 0.8 |
| C=C(C=C=O)OP(C)(C)(C)C | 9.8 ± 0.8 |

---

From C=CN(C)C.NCC=C=O

| product | barrier (kcal/mol) |
|---|---|
| CN(C)[C@H]1CC(=O)[C@H]1CN | 8.6 ± 0.7 |

---

From C=CN(C)C.c1cc[nH]c1

| product | barrier (kcal/mol) |
|---|---|
| C[C@H]([C@H]1C=CC=N1)N(C)C | 28.9 ± 0.7 |
| C[NH+](C)[CH-]CC1C=CN=C1 | 56.2 ± 0.7 |
| CN(C)CCC1C=CN=C1 | 56.4 ± 0.7 |
| C=C(C1C=CCN1)N(C)C | 63.1 ± 0.7 |
| C=Cc1cc[nH]c1.CNC | 78.5 ± 0.8 |
| CN(C)CCn1cccc1 | 80.8 ± 0.7 |
| CN(C)CCc1cc[nH]c1 | 103.3 ± 0.8 |

---

From CP(C)C.C[Si](C)(C)C=C=O

| product | barrier (kcal/mol) |
|---|---|
| CC(=O)C(P(C)C)[Si](C)(C)C | 68.0 ± 0.8 |
| CP(C)CC(=O)C[Si](C)(C)C | 68.7 ± 0.8 |
| CP(C)C/C(O)=C/[Si](C)(C)C | 76.6 ± 0.8 |
| C.CP(C)C[Si](C)(C)C=C=O | 85.2 ± 0.8 |

---

From Br.CC(=O)O/C=C/N(C)C

| product | barrier (kcal/mol) |
|---|---|
| CC(=O)OCC(Br)N(C)C | 3.3 ± 0.7 |
| CN(C)/C=C/OC(C)(O)Br | 17.4 ± 0.7 |
| CC(=O)OC(Br)CN(C)C | 27.9 ± 0.7 |